Easiest reactions found, calculated (electronic energies, gas phase; relative to separate molecules; ±0.8 kcal/mol)

From BrC1C=CS1.CCOCBO

| product | reaction energy (kcal/mol) | barrier (kcal/mol) | kind |
|---|---|---|---|
| CCOCB(O)[C@H]1CS[C@@H]1Br | -36.8 | 19.1 | addition |
| CCOCB(O)[C@H]1C[C@@H](Br)S1 | -39.3 | 26.1 | addition |
| CCOCBO[C@H]1C[C@H](Br)S1 | -16.1 | 48.6 | addition |